Calculated relative energies of isomers, kJ/mol (gas phase, no zero-point energy; best shapes found; ±3 kJ/mol)

| isomer | energy |
|---|---|
| CC1(CCON=O)CO1 | 0 |
| CC12CCON(OC1)O2 | 42 |
| C=C(C)CCO[N+](=O)[O-] | 58 |

| isomer | energy |
|---|---|
| NC[C@@H]1CNC(=O)[C@H]1SCO | 0 |
| NC[C@@H]1CN=C(O)[C@H]1SCO | 61 |
| C=C(CN)C(SCO)C(N)=O | 62 |
| OCS[C@H]1[C@H]2CN[C@]1(O)NC2 | 94 |
| N=C[C@@H](CN)[C@@H](C=O)SCO | 138 |

| isomer | energy |
|---|---|
| C=C(CC(F)F)C(C)=O | 0 |
| C/C(=C\C=O)CC(F)F | 25 |
| C=C(CC=O)CC(F)F | 39 |
| C=C1CC(F)(F)C1CO | 93 |
| C=C(CC(F)F)C1CO1 | 129 |

| isomer | energy |
|---|---|
| CN[C@@]1(C)S[C@H]1N[C@H](C)CO | 0 |
| C=C(NC)[C@@H](S)N[C@H](C)CO | 12 |
| C=C(NC)[C@@H]([S-])[NH2+][C@H](C)CO | 69 |

| isomer | energy |
|---|---|
| C=C1CCB(C)C1=C | 0 |
| CB1CCC2=C1CC2 | 47 |
| C=CC1=C(BC)CC1 | 109 |

| isomer | energy |
|---|---|
| COCC(O)C#CC(=O)F | 0 |
| COCC(=O)C(O)=C=CF | 42 |
| OC1=C=C(F)COCC1O | 45 |
| COCC(O)C(=O)C#CF | 116 |
| COC/C(O)=C(\O)C#CF | 141 |